Calculated reaction energies (gas phase, no zero-point energy; reactants and products apart; closed-shell steps only; from a machine-learned potential, ±0.03 eV)

C1=C2CCOC12.NB1C/C1=C/S
* NB1C=C1[C@H](S)[C@]12CCO[C@H]1C2, reaction energy -3.15 eV
* NB1/C(=C\S)CC1C1=COCC1, reaction energy -4.09 eV
* NB1C=C1[C@H](S)[C@@]12CCO[C@@H]1C2, reaction energy -3.15 eV

---

C=N/C(CC)=C(\C)CCF
* C=C/C(C)=C(\CC)N=C.F, reaction energy 0.40 eV
* CCC1=NCCC1CCF, reaction energy -1.00 eV
* C=[NH+][C-](CC)/C(C)=C/CF, reaction energy 1.07 eV

---

C/N=C1/CPC(C)=CC(C)=N1
* C/N=C1/CP=C(C)C=C(C)N1, reaction energy -0.25 eV
* C/N=C1/CP2[C@H](C)[C@H]2C(C)=N1, reaction energy -0.34 eV

---

CSSS.OC1NC1=S
* CSSSC(=S)C(N)O, reaction energy -1.93 eV